Loss of ketene: 10 computed examples (electronic energies, gas phase; closed-shell steps only; machine-learned potential, ±0.7 kcal/mol)

barrier in kcal/mol
CC(=O)C(Br)N=N | C=C=O.N/N=C\Br | 53.5
CC(=O)O/N=C/C(C)(C)C | C=C=O.CC(C)(C)/C=[NH+]/[O-] | 54.6
CC(=O)C(Br)N=N | C=C=O.N/N=C/Br | 56.9
CC(=O)O/N=C/c1ccccc1 | C=C=O.O/N=C/c1ccccc1 | 72.5
CC(=O)O/N=C/c1ccc(F)cc1 | C=C=O.O/N=C/c1ccc(F)cc1 | 73.4
COC(=O)/C=N/OC(C)=O | C=C=O.COC(=O)CN=O | 74.5
CC(=O)O/N=C/C(F)F | C=C=O.O=NCC(F)F | 75.4
CC(=O)O/N=C/B(O)O | C=C=O.O=NCB(O)O | 76.6
CC(=O)O/N=C/c1ccccc1 | C=C=O.O=NCc1ccccc1 | 79.9
CC(=O)C(F)COC(F)(F)F | C=C=O.FCCOC(F)(F)F | 94.5